Calculated reaction energies (gas phase, electronic energies; products in contact; ±2 kJ/mol)

# [BH3-]/[O+]=C/CCC=C

| product | reaction energy (kJ/mol) | kind |
|---|---|---|
| BOCCCC=C | -162 | [1,3] hydrogen shift |
| BO[C@@H]1CC[C@H]1C | -167 |  |
| [BH3-][O+]1C=CCC1C | -24 |  |
| [BH3-][OH+]C1C=CCC1 | -42 |  |

# C#CC(N)[CH-]C#N

| product | reaction energy (kJ/mol) | kind |
|---|---|---|
| N#C/C=C\N.[C-]#C | -13 | dissociation |
| N.[CH-]=C=C=CC#N | 28 | loss of ammonia |
| N#C[C@@H]1C=[C-][C@@H]1N | 51 | ring closure (ring of 4) |
| N#C/C=C\[C-]=C/N | -56 | [1,3] shift of a group |
| N.[C-]#C/C=C\C#N | -9 | loss of ammonia |